Calculated reaction path (gas phase, electronic energies; from a machine-learned potential, ±3 kJ/mol)

CC#CC1COCNC1=O → CC#CC1COCN=C1O ([1,3] hydrogen shift)

19
reactant, positions in Å
C -0.452 -0.259 3.605
C -0.428 0.144 2.202
C -0.419 0.481 1.045
C -0.382 0.887 -0.359
C 1.054 1.010 -0.870
O 1.627 -0.273 -1.030
C 1.004 -0.944 -2.077
N -0.432 -1.040 -1.857
C -1.180 -0.113 -1.198
O -2.392 -0.102 -1.235
H -1.409 -0.009 4.059
H -0.297 -1.332 3.701
H 0.333 0.249 4.164
H -0.892 1.845 -0.471
H 1.061 1.539 -1.831
H 1.672 1.549 -0.160
H 1.423 -1.946 -2.119
H 1.206 -0.424 -3.023
H -0.961 -1.672 -2.434

19
transition state, 182 kJ/mol above the reactant
C -0.444 -0.043 3.603
C -0.483 0.246 2.173
C -0.524 0.478 0.992
C -0.539 0.754 -0.445
C 0.844 1.168 -0.979
O 1.700 0.046 -1.062
C 1.292 -0.841 -2.072
N -0.111 -1.168 -1.937
C -0.938 -0.468 -1.215
O -2.107 -0.986 -1.301
H -0.201 -1.090 3.773
H 0.308 0.567 4.099
H -1.409 0.162 4.062
H -1.265 1.540 -0.658
H 0.727 1.625 -1.968
H 1.316 1.877 -0.306
H 1.467 -0.397 -3.059
H 1.896 -1.738 -1.965
H -1.292 -1.743 -2.063

19
product, 28 kJ/mol relative to the reactant
C -0.446 -0.113 3.553
C -0.482 0.174 2.124
C -0.511 0.404 0.940
C -0.492 0.697 -0.492
C 0.869 1.217 -0.960
O 1.783 0.147 -1.022
C 1.412 -0.759 -2.035
N 0.032 -1.186 -2.016
C -0.789 -0.538 -1.308
O -2.086 -0.899 -1.254
H -0.201 -1.159 3.727
H 0.308 0.497 4.047
H -1.410 0.094 4.015
H -1.269 1.431 -0.720
H 0.759 1.680 -1.949
H 1.268 1.947 -0.262
H 1.608 -0.319 -3.020
H 2.048 -1.630 -1.903
H -2.165 -1.695 -1.794

Bond lengths, start to saddle to product (Å; atoms in order): N8–H19 1.01, 1.32, 2.27; O10–H19 2.44, 1.35, 0.97